Computed activation energies (gas phase, electronic energies; relative to separate molecules; ±0.7 kcal/mol)

# CC(=O)NCC(=O)CCl

| product | barrier (kcal/mol) |
|---|---|
| CC1=NCC(O)(CCl)O1 | 46.8 |
| CC1(O)NC/C(=C\Cl)O1 | 47.2 |
| C/C(O)=N\CC(=O)CCl | 47.5 |
| C=C1NCC(O)(CCl)O1 | 55.8 |
| CC1(Cl)NCC(=O)CO1 | 66.8 |
| CC(=O)NC/C(O)=C\Cl | 66.8 |
| CC(=O)N/C=C(/O)CCl | 69.6 |
| C.O=C=NCC(=O)CCl | 87.9 |

# C=[N+](C)[O-].CC(=O)OCC=O

| product | barrier (kcal/mol) |
|---|---|
| CC(=O)OCC1OCN(C)O1 | 5.7 |
| CN1COC(C)(OCC=O)O1 | 16.0 |
| CC(=O)OCC(=O)CN(C)O | 33.4 |
| CC(=O)OCN(C)OCC=O | 69.7 |